Calculated barriers (electronic energies, gas phase; closed-shell steps only; ±0.7 kcal/mol)

Reactions of CSCC(C)(CCl)N(C)N
* C=NC(C)(CCl)CSC.N, barrier 73.8 kcal/mol
* CCC(CCl)(SC)N(C)N, barrier 83.7 kcal/mol